Calculated reactions, lowest barriers found (electronic energies, gas phase; products apart; from a machine-learned potential, ±0.5 kcal/mol)

reactant: N[C@H]1C(=O)C[C@@H]1Cl
product: C=C=O.N/C=C/Cl
barrier: 53.9 kcal/mol
reaction energy: +23.4 kcal/mol

reactant: N[C@H]1C(=O)C[C@@H]1Cl
product: Cl.N/C=C/C=C=O
barrier: 54.3 kcal/mol
reaction energy: +14.9 kcal/mol

reactant: N[C@H]1C(=O)C[C@@H]1Cl
product: Cl.NC1=CCC1=O
barrier: 58.9 kcal/mol
reaction energy: +12.2 kcal/mol

reactant: N[C@H]1C(=O)C[C@@H]1Cl
product: C=CC(N)C(=O)Cl
barrier: 61.5 kcal/mol
reaction energy: -7.1 kcal/mol

reactant: N[C@H]1C(=O)C[C@@H]1Cl
product: NC1=C(O)CC1Cl
barrier: 70.4 kcal/mol
reaction energy: +8.0 kcal/mol

reactant: N[C@H]1C(=O)C[C@@H]1Cl
product: N[C@H]1C(O)=C[C@@H]1Cl
barrier: 79.9 kcal/mol
reaction energy: +10.2 kcal/mol

reactant: N[C@H]1C(=O)C[C@@H]1Cl
product: N=CC(=O)CCCl
barrier: 92.5 kcal/mol
reaction energy: -5.7 kcal/mol

reactant: CC1=NN(C)CC1(C)Cl
product: Cc1cn(C)nc1C.Cl
barrier: 24.7 kcal/mol
reaction energy: -8.0 kcal/mol

reactant: CC1=NN(C)CC1(C)Cl
product: C[C@H]1N=[N+](C)[CH-][C@]1(C)Cl
barrier: 57.8 kcal/mol
reaction energy: +21.4 kcal/mol

reactant: CC1=NN(C)CC1(C)Cl
product: C=C1NN(C)CC1(C)Cl
barrier: 78.2 kcal/mol
reaction energy: +18.2 kcal/mol

reactant: CC1=NN(C)CC1(C)Cl
product: C=C=NN(C)CC(C)Cl
barrier: 112.8 kcal/mol
reaction energy: +38.8 kcal/mol